Retro-[2+2] cycloaddition: 6 computed examples (gas phase, no zero-point energy; products apart; closed-shell steps only)

reaction energy, barrier in eV
C[C@@H]1O[C@](C)(F)[C@@H]1S → C/C(F)=C/S.CC=O: +0.73 ± 0.02, 2.92 ± 0.02
CC[C@@]12CO[C@@H]1CO2 → C=O.CCC1=CCO1: +0.57 ± 0.01, 2.99 ± 0.09
N#CSCC1(N=N)COC1 → C=C(CSC#N)N=N.C=O: +0.33 ± 0.03, 2.40 ± 0.03
CC[C@@H]1ON(C)[C@@H]1NC → C/N=C/NC.CCC=O: -1.54 ± 0.03, 1.95 ± 0.09
FC1(CS)CCO1 → C=C(F)CS.C=O: +0.97 ± 0.02, 3.02 ± 0.02
CC(C)=C1OCS1 → C=S.CC(C)=C=O: +0.69 ± 0.02, 2.19 ± 0.02